Calculated relative energies of isomers, kcal/mol (electronic energies, gas phase; best shapes found; from a machine-learned potential, ±0.7 kcal/mol)

CP(C)(=O)C(Cl)CCN=O  0
CP(C)C(Cl)CC[N+](=O)[O-]  37
CP(C)C(Cl)CCON=O  40
CP(C)C(Cl)C/C=[N+](\[O-])O  50

C=C(CC([O-])N(C)C)N(C)C  0
C=C([CH-]C(O)N(C)C)N(C)C  16
C=C(C[C-](O)N(C)C)N(C)C  39

C=C(CC[O-])c1cccs1  0
c1csc([C-]2CCOC2)c1  2
C=C([CH-]CO)c1cccs1  3
C=C(CCO)c1[c-]ccs1  3
[CH-]=C(CCO)c1cccs1  13
C=C1CCOC2C=CS[C-]12  15

CCOC(=O)PC  0
CCOP(C)C=O  7
CCOC1OP1C  21
CCO/C(O)=P\C  22

CCC(=N)CC(C)C(N)=O  0
CC[C@@]1(N)C[C@H](C)C(=N)O1  4
CCC(=O)CC(C)C(=N)N  7
CC[C@](N)(O)C[C@H](C)C#N  11

C#CCCCC(Cl)C#N  0
N=C1C=C=CCCC1Cl  7
C#CC[C@@H]1C[C@H](Cl)[C]N1  33